Isomers by computed energy, kcal/mol (gas phase, no zero-point energy; best shapes found; ±0.6 kcal/mol)

| isomer | energy |
|---|---|
| C/C(=C1\OC1C)C(F)F | 0.0 |
| C/C=C1/CC1(O)C(F)F | 3.6 |
| C[C@H]1O[C@@]12C[C@H]2C(F)F | 10.5 |
| CC(O)C1=C(C(F)F)C1 | 19.1 |

| isomer | energy |
|---|---|
| CC(NC=O)/C(O)=C/S | 0.0 |
| C[C@H]1NCO[C@H](S)C1=O | 12.6 |
| CC1NCOC(S)=C1O | 16.6 |
| C[C@H]1NCO[C@@H]2S[C@]12O | 19.7 |
| C=N[C@H](C)C(=O)[C@H](O)S | 20.8 |
| CC(NCO)C(=O)C=S | 24.1 |
| C[C@H]1N2CO[C@H](S)[C@]12O | 31.8 |

| isomer | energy |
|---|---|
| CS/C(=C\N)C(C)=N | 0.0 |
| CSC1=CCNC1N | 6.9 |
| C/N=C/C(=C/N)SC | 8.9 |
| CS/C(=C/C=N)CN | 15.4 |
| C=NC/C(=C/N)SC | 17.9 |
| CS/C(=C\N)C1CN1 | 24.3 |
| C=[NH+][CH-]/C(=C/N)SC | 40.9 |

| isomer | energy |
|---|---|
| C=C(C)C=C(C=O)C=O | 0.0 |
| CC(C)=C=C(C=O)C=O | 8.9 |
| CC#C/C(C=O)=C\OC | 26.1 |
| CC1=C(/C(C=O)=C\O)C1 | 26.3 |

| isomer | energy |
|---|---|
| C/C(N)=N\C=C/OC(=O)Cl | 0.0 |
| C/C(N)=N/C=C/OC(=O)Cl | 0.5 |
| C[C@]1(NC(=O)Cl)N=C[C@H]1O | 7.5 |
| [C-]#[N+]C(C)(N)COC(=O)Cl | 8.7 |
| C[C@]1(N)N=C[C@H]1OC(=O)Cl | 13.2 |
| C[C@]12N=C[C@H]1O[C@@](O)(Cl)N2 | 19.3 |

| isomer | energy |
|---|---|
| CC1COPCC1(C)C | 0.0 |
| C[C@H]1[C@H](O)PCC1(C)C | 10.9 |
| CPC(C)(C)C(C)C=O | 18.8 |
| CC(C=O)C(C)(C)CP | 22.3 |